Isomers, calculated energies in kcal/mol (gas phase, electronic energies; best shapes found; ±0.6 kcal/mol)

isomer,energy
CS(=O)(=O)CC(=O)OCCC(=O)O,0
CS(=O)(O)=CC(=O)OCCC(=O)O,34
C=S(=O)(O)CC(=O)OCCC(=O)O,45

isomer,energy
CC1(Cl)CNC(O)=N1,0
CC(Cl)(CN)N=C=O,3
NCC(CCl)N=C=O,7
C/C(CN)=N/C(=O)Cl,13
CC1(/N=C(/[O-])Cl)C[NH2+]1,45

isomer,energy
O=C(C[SiH3])OCCl,0
C=C(O[SiH3])OCCl,5
O/C(=C\[SiH3])OCCl,21

isomer,energy
CCC(=O)[C@H]1N[C@@]1(C)N,0
C=C(CC)O/N=C(/C)N,23
CCC1=CC(C)(N)NO1,25
C=C(CC)O/N=C(\C)N,27
CC/C(=C/C(C)=N)ON,39
CC[C@H]1ON[C@]2(C)N[C@H]12,41